Computed reactant, transition state and product (gas phase, electronic energies; ±0.6 kcal/mol)

CCN(N)C1(O)CC1 → CC[NH+](N)C1([O-])CC1 ([1,3] hydrogen shift)

20
reactant, positions in Å
C 1.6 0.3 1.4
C 0.9 1.2 0.4
N 0.3 0.6 -0.8
N 1.3 -0.1 -1.5
C -0.9 -0.1 -0.7
O -1.6 -0.1 -1.9
C -1.0 -1.4 0.1
C -1.7 -0.2 0.6
H 2.3 -0.3 0.9
H 0.8 -0.3 1.9
H 2.1 0.9 2.2
H 1.6 1.9 0.0
H 0.1 1.8 0.9
H 1.0 -0.1 -2.5
H 1.3 -1.1 -1.2
H -1.7 0.8 -2.1
H -0.2 -1.8 0.6
H -1.7 -2.2 -0.4
H -1.3 0.3 1.5
H -2.8 -0.1 0.5

20
transition state, 38.9 kcal/mol above the reactant
C 1.5 0.7 1.3
C 0.7 1.4 0.2
N 0.2 0.5 -0.8
N 1.3 -0.3 -1.4
C -1.1 -0.2 -0.6
O -1.7 0.2 -1.7
C -1.1 -1.6 -0.1
C -1.7 -0.4 0.7
H 2.5 0.3 0.9
H 1.0 -0.1 1.7
H 1.8 1.4 2.1
H 1.4 2.1 -0.3
H -0.1 1.9 0.6
H 0.9 -0.7 -2.3
H 1.5 -1.1 -0.8
H -0.5 0.9 -1.7
H -0.2 -2.1 0.4
H -1.8 -2.3 -0.5
H -1.2 -0.1 1.6
H -2.8 -0.3 0.8

20
product, 27.1 kcal/mol relative to the reactant
C 1.6 0.3 1.3
C 0.9 1.3 0.4
N 0.2 0.6 -0.8
N 1.1 0.0 -1.7
C -1.2 -0.3 -0.7
O -1.7 -0.2 -1.9
C -1.1 -1.5 0.2
C -1.9 -0.2 0.6
H 2.3 -0.4 0.7
H 0.9 -0.4 1.8
H 2.2 0.8 2.0
H 1.6 2.0 -0.1
H 0.1 1.8 0.9
H 0.5 -0.3 -2.5
H 1.4 -0.9 -1.2
H -0.2 1.4 -1.3
H -0.2 -1.7 0.7
H -1.6 -2.3 -0.2
H -1.5 0.3 1.4
H -2.9 -0.3 0.5

Bond lengths, start to saddle to product (Å; atoms in order): O6–H16 0.96, 1.38, 2.24; N3–H16 2.43, 1.20, 1.02


CCC#CC1(Cl)NCSS1 → CCC#CC1=NCSS1.Cl (loss of hydrogen chloride)

18
reactant, positions in Å
C -0.4 -3.1 -1.4
C -1.5 -2.2 -0.9
C -1.0 -1.0 -0.3
C -0.5 -0.0 0.3
C 0.1 1.1 1.0
Cl 0.6 0.5 2.6
N 1.1 1.7 0.2
C 1.4 3.1 0.7
S -0.1 4.0 0.5
S -1.2 2.4 1.3
H 0.2 -3.5 -0.6
H -0.8 -4.0 -1.9
H 0.3 -2.6 -2.1
H -2.1 -1.9 -1.8
H -2.1 -2.7 -0.2
H 1.9 1.1 0.2
H 1.7 3.1 1.8
H 2.2 3.5 0.1

18
transition state, 12.4 kcal/mol above the reactant
C -0.3 -3.2 -1.0
C -1.5 -2.3 -0.7
C -1.1 -0.9 -0.4
C -0.6 0.1 -0.1
C -0.2 1.4 0.2
Cl 1.2 0.4 2.4
N 1.0 1.9 -0.1
C 1.4 3.1 0.7
S -0.1 4.2 0.6
S -1.3 2.6 0.8
H 0.4 -3.2 -0.2
H -0.6 -4.2 -1.2
H 0.2 -2.9 -1.9
H -2.2 -2.3 -1.5
H -2.0 -2.7 0.2
H 1.7 1.2 -0.1
H 1.6 2.8 1.7
H 2.2 3.6 0.2

18
product, -10.1 kcal/mol relative to the reactant
C -0.3 -3.1 -0.9
C -1.5 -2.3 -0.6
C -1.1 -0.9 -0.3
C -0.8 0.2 -0.1
C -0.4 1.6 0.3
Cl 2.8 -0.6 0.4
N 0.9 1.9 0.5
C 1.1 3.2 0.9
S -0.3 4.3 0.3
S -1.6 2.8 0.4
H 0.4 -3.1 -0.1
H -0.6 -4.1 -1.2
H 0.3 -2.7 -1.8
H -2.2 -2.3 -1.5
H -2.0 -2.7 0.2
H 2.1 0.4 0.4
H 1.1 3.2 2.0
H 2.0 3.6 0.5

Bond lengths, start to saddle to product (Å; atoms in order): C5–Cl6 1.87, 2.81, 3.87; N7–H16 1.01, 1.02, 1.87; Cl6–H16 2.83, 2.63, 1.30